Isomers by computed energy, kcal/mol (gas phase, no zero-point energy; best shapes found; from a machine-learned potential, ±0.5 kcal/mol)

CP(C)(=O)[C@@H]1C[C@H](Cl)CO1  0.0
CP1(C)(Cl)OC2COC1C2  13.0
C=P(C)(O)C1CC(Cl)CO1  37.7

F[C@@]12C[C@H]1C2=S  0.0
C=C(F)C1=CS1  1.4
FC1=C2SC2C1  29.9
FC1=C2[SH+]C2[CH-]1  51.8

FCCC(CBr)C(F)(F)F  0.0
FCCCC(Br)C(F)(F)F  0.9
FCCCC(F)C(F)(F)Br  14.9

C=C(C)C(C)(C)/C=C/C  0.0
C=C1CC(CC)C1(C)C  3.5
C=CC1C(C)(C)C1(C)C  6.6

CO[Si@]1(C)CCO[C@@]1(C)F  0.0
C=C[Si@@](C)(OC)[C@@](C)(O)F  7.7
CO[Si@]1(C)[C@@H](C)O[C@@]1(C)F  15.9

CC/N=C/CCCl  0.0
CCN/C=C/CCl  3.6
C/C=[NH+]/[CH-]CCCl  35.6